Calculated relative energies of isomers, kcal/mol (gas phase, electronic energies; best shapes found; ±0.6 kcal/mol)

| isomer | energy |
|---|---|
| C=C=CCC(=O)OCC=C | 0.0 |
| C#CCOC(=O)CCC=C | 2.8 |
| C#CCOC(=C)OCC=C | 39.4 |
| C=CCOC1(C)C=C=CO1 | 58.3 |

| isomer | energy |
|---|---|
| C/C(=N\NC=O)C(C)O | 0.0 |
| C/C(=N\N=C\O)C(C)O | 6.9 |
| C/C(O)=C(/C)NNC=O | 9.8 |

| isomer | energy |
|---|---|
| CC[C@]1(C=[NH2+])C[Si@@]1([S-])C=O | 0.0 |
| CCC(C)(C=N)[Si](=S)C=O | 7.4 |
| CC[C@@]12C=N[C@@H](O)[Si@]1(S)C2 | 13.6 |
| CC[C@]1(C=N)C[Si@@]1(S)C=O | 16.2 |

| isomer | energy |
|---|---|
| CNC(C)N(C)C=O | 0.0 |
| CC(NC=O)N(C)C | 0.3 |
| C=CNC(NC)OC | 26.4 |
| CO[C@H]1N[C@H](C)N1C | 31.4 |

| isomer | energy |
|---|---|
| CNC(O)(C#N)SC | 0.0 |
| CNC(=S)/C(C)=N/O | 13.2 |
| CN/C(=C/N=O)SC | 45.5 |
| CNC(=C=NO)SC | 56.9 |

| isomer | energy |
|---|---|
| C[C@]1(N=N)S[Si@@H](S)CC1=O | 0.0 |
| C[C@]12S[Si@H](CC1=O)SN2N | 8.0 |
| CC1=C(O)C[SiH](SN=N)S1 | 17.2 |
| C[C@]12S[Si@H](C=C1O)SN2N | 21.1 |